Calculated reactions, lowest barriers found (electronic energies, gas phase; products apart; ±0.02 eV)

reaction, barrier, reaction energy (eV)
CC(=O)OCC(N)=S>>CC(=O)OCC(=N)S  1.76  0.55
CC(=O)OCC(N)=S>>CC1(O)OCC(=N)S1  2.09  0.77
CC(=O)OCC(N)=S>>CC1(O)NC(=S)CO1  2.20  0.30
CC(=O)OCC(N)=S>>C=C1OCC(N)(S)O1  2.45  1.36
CC(=O)OCC(N)=S>>CC(=O)O/C=C(\N)S  2.51  0.70
CC(=O)OCC(N)=S>>C=C(N)SOC(C)=O  2.67  1.14
CC(=O)OCC(N)=S>>COC(C)=O.N=C=S  4.31  0.75
NC(=S)CCC(=O)O>>N=C(S)CCC(=O)O  1.86  0.61
NC(=S)CCC(=O)O>>NC1(S)CCC(=O)O1  1.98  0.44
NC(=S)CCC(=O)O>>N=C1CCC(O)(O)S1  2.13  0.88
NC(=S)CCC(=O)O>>OC1(O)CCC(=S)N1  2.47  0.44
NC(=S)CCC(=O)O>>O.O=C1CCC(=S)N1  2.57  0.34
NC(=S)CCC(=O)O>>C=C(O)OSC(=C)N  3.21  2.72
NC(=S)CCC(=O)O>>CCC(N)=S.O=C=O  3.50  -0.09
NC(=S)CCC(=O)O>>CCC(=O)O.N=C=S  4.06  0.79